Calculated relative energies of isomers, kcal/mol (gas phase, no zero-point energy; best shapes found; machine-learned potential, ±0.4 kcal/mol)

| isomer | energy |
|---|---|
| C=CC(F)N=C | 0.0 |
| FC[C@@H]1[C@H]2CN12 | 27.0 |
| C/C=C\C=N/F | 28.2 |
| C=CC1CN1F | 53.1 |